Reactions found by calculation (electronic energies, gas phase; products apart; closed-shell steps only; from a machine-learned potential, ±3 kJ/mol)

CCC(C)=C=C(C)C[NH:2]C=[CH2:1]>>CCC(C)=C=C(C)C[NH2+:2]C=[CH-:1]
broken C1–H3; formed N2–H3
barrier 305 kJ/mol   ΔE = 275 kJ/mol

* * *

C[C@:1]1([N:2]=C=C=O)C[C@@:3]1(Br)[OH:4]>>C/[C:1](C[C:3](Br)=[O:4])=[NH+:2]\C#C[O-]
broken C1–C3, O4–H5; formed N2–H5
barrier 67 kJ/mol   ΔE = -103 kJ/mol

C[C@:1]1([N:2]=C=[C:3]=O)[CH2:4][C@:5]1(O)Br>>C/[C:1]([CH2:4][C:3](=O)C#[N:2])=[C:5](/O)Br
broken C1–N2, C4–C5; formed C3–C4
barrier 122 kJ/mol   ΔE = -228 kJ/mol

C[C@:1]1(N=[C:2]=C=O)C[C@@:3]1(Br)[OH:4]>>C/[C:1](C[C:3](Br)=[O:4])=N\[CH:2]=C=O
broken C1–C3, O4–H5; formed C2–H5
barrier 127 kJ/mol   ΔE = -220 kJ/mol

O=[C:4]=C=[N:3][C@@:2]1([CH3:1])C[C@]1(O)Br>>O=[CH:4]C#[N:3].OC1(Br)C[C:2]1=[CH2:1]
broken C1–H5, C2–N3; formed C4–H5
barrier 150 kJ/mol   ΔE = 2 kJ/mol

C[C@]1(N=C=C=O)C[C@:1]1([OH:2])[Br:3]>>CC1(N=C=C=O)C[C:1]1=[O:2].[BrH:3]
broken C1–Br3, O2–H4; formed Br3–H4
barrier 187 kJ/mol   ΔE = 89 kJ/mol

* * *

CCCC(/C=[CH:1]/N)=N/[NH2:2]>>CCC/C(=C/[CH2:1]N)N=[NH:2]
broken N2–H3; formed C1–H3
barrier 157 kJ/mol   ΔE = 53 kJ/mol

CCC[C:1](=N/[NH2:4])/[CH:2]=[CH:3]/N>>CCC[C@:1]1(N=[NH:4])[CH2:2][C@@H:3]1N
broken N4–H5; formed C1–C3, C2–H5
barrier 213 kJ/mol   ΔE = 76 kJ/mol

N/C=C/C([CH2:3][CH2:2][CH3:1])=[N:4]\N>>N/C=C/C(=[CH2:3])[NH:4]N.[CH2:1]=[CH2:2]
broken C1–H5, C2–C3; formed N4–H5
barrier 264 kJ/mol   ΔE = 149 kJ/mol

CC[CH2:1]C(/C=C/N)=[N:2]/N>>CC/[CH:1]=C(/C=C/N)[NH:2]N
broken C1–H3; formed N2–H3
barrier 272 kJ/mol   ΔE = 50 kJ/mol